Isomers by computed energy, kcal/mol (gas phase, no zero-point energy; best shapes found; ±0.5 kcal/mol)

C=C=CCN=C=O  0.0
C#CCC(=O)N=C  16.8
O=C=NCC1=CC1  19.6
C#C/C=C(/O)N=C  25.4
C#CC1O/C1=N/C  49.7
C=NC1C=C=CO1  65.5